Loss of hydrogen sulfide, calculated barrier (gas phase, electronic energies; closed-shell steps only; from a machine-learned potential, ±0.6 kcal/mol)

(barrier; kcal/mol)
SC/N=N\S>>C=NN=S.S  40
CC(C)(S)OC1(C)CO1>>C=C(C)OC1(C)CO1.S  54
O[C@@H]1C[C@]1(O)S>>O=C1CC1O.S  58
C#CC(C)(O)/C(CN)=C(\N)S>>C#CC(C)(O)C(=C=N)CN.S  65
C=NC[C@@H](C)[C@@H](S)CN>>C=NC/C(C)=C/CN.S  68
C[C@@H](S)[C@H]1CCN1>>C/C=C1\CCN1.S  76